Easiest reactions found, calculated (gas phase, electronic energies; products apart, ions in contact; closed-shell steps only)

**[NH2+]=C=C=C=C([O-])Br**

| product | barrier (kJ/mol) | reaction energy (kJ/mol) | kind |
|---|---|---|---|
| N=CC#CC(=O)Br | 228 ± 2 | -102 ± 2 | [1,2] hydrogen shift |
| N=C=C=CC(=O)Br | 252 ± 2 | -101 ± 2 | [1,4] hydrogen shift |

* * *

**C[C@@H]1ON=C[C@](O)(CCl)O1**

| product | barrier (kJ/mol) | reaction energy (kJ/mol) | kind |
|---|---|---|---|
| CC(O)O/N=C\C(=O)CCl | 205 ± 3 | 27 ± 3 |  |
| C[C@@H]1ON[C][C@](O)(CCl)O1 | 345 ± 3 | 144 ± 3 | [1,2] hydrogen shift |

* * *

**CC(=[OH+])CC(C)(O)O**

| product | barrier (kJ/mol) | reaction energy (kJ/mol) | kind |
|---|---|---|---|
| CC(=O)CC(C)=[OH+].O | 133 ± 1 | -3 ± 1 | loss of water |
| C.CC(=[OH+])CC(=O)O | 388 ± 2 | 43 ± 1 | loss of methane |

* * *

**B[Si](F)(CON)C(C)C**

| product | barrier (kJ/mol) | reaction energy (kJ/mol) | kind |
|---|---|---|---|
| B[Si](F)(C=O)C(C)C.N | 264 ± 3 | -114 ± 3 | loss of ammonia |